Computed reactions, easiest found (gas phase, electronic energies; products apart; ±0.6 kcal/mol)

# C=CO/C(O)=C\C(C)N

| product | barrier (kcal/mol) | reaction energy (kcal/mol) |
|---|---|---|
| C/C(N)=C\C(=O)O.C=C | 49.5 | -21.8 |
| C=C/C=C(/O)OC=C.N | 74.0 | 13.3 |
| C[C@H]1OC(O)=C[C@@]1(C)N | 79.2 | -24.9 |